Ring closure (ring of 4), calculated (electronic energies, gas phase; ±0.6 kcal/mol)

barrier in kcal/mol
C=NC(=C)C(C)(C)CCl>>CC(C)(CCl)C1=NCC1  38.2
C=CC=C=CCCCl>>ClCC/C=C1\C=CC1  39.0
NOC(=C=O)C=O>>NOC1=COC1=O  15.5
CC=C=Cc1ccccc1>>C/C=C1/C=C2C=CC=CC21  50.1
C=CC(Cl)=C=C/C(C)=C/C>>C=C/C(Cl)=C1\C=C(C)C1C  35.7
N#C/N=C(\Cl)C=C=O>>N#CN1C(=O)C=C1Cl  22.0